Computed reactions, easiest found (gas phase, electronic energies; products apart; closed-shell steps only)

{
 "reactant": "N#CCCO[SiH3]",
 "reactions_kcal_mol": [
  {
   "product": "C=C=N[SiH3].C=O",
   "barrier": 58.1,
   "reaction_energy": 51.7,
   "error": 0.4,
   "type": "loss of formaldehyde"
  },
  {
   "product": "C=CC#N.O[SiH3]",
   "barrier": 65.1,
   "reaction_energy": 13.8,
   "error": 0.4
  },
  {
   "product": "C1=N[SiH2]OCC1",
   "barrier": 65.2,
   "reaction_energy": -17.6,
   "error": 0.5
  },
  {
   "product": "[SiH3]/N=C1/CCO1",
   "barrier": 68.5,
   "reaction_energy": 22.3,
   "error": 0.4
  },
  {
   "product": "N=C=CCO[SiH3]",
   "barrier": 94.0,
   "reaction_energy": 27.2,
   "error": 0.4
  },
  {
   "product": "C=CO[SiH3].[C-]#[NH+]",
   "barrier": 96.7,
   "reaction_energy": 42.5,
   "error": 2.1
  }
 ]
}